[1,5] hydrogen shift, calculated reaction energy and barrier (gas phase, electronic energies; closed-shell steps only; ±0.6 kcal/mol)

(reaction energy, barrier; kcal/mol)
C=C=C(OC)C(=N)CC | C#C/C(OC)=C(\N)CC | 5.3 | 55.2
C/C=C(/N=C(/C)O)C(C)C | CC/C(=N\C(C)=O)C(C)C | -7.8 | 24.7
C=C[SiH2]OC(=C)/C(C)=C\O | C=C[SiH2]O/C(C)=C(\C)C=O | -5.0 | 25.6
CC/N=C(/F)N=C=S | C/C=N/C(F)=N\C=S | 12.6 | 34.1
CC(=C/O)/C(C)=C\CN | CC(/C=C/N)=C(\C)CO | 0.1 | 41.0
Fc1cnc(Cl)[nH]1 | FC1C=NC(Cl)=N1 | 14.0 | 54.5